Computed barriers for different R in [R]CC(=O)OC(C)=O with phosphaethene (gas phase, no zero-point energy; relative to separate molecules; lowest routes found; ±0.8 kcal/mol)

R = dihydroxyboryl: C=P.CC(=O)OC(=O)CB(O)O → CC(=O)CPOC(=O)CB(O)O

| R | barrier (kcal/mol) | reaction energy (kcal/mol) |
|---|---|---|
| H | 25.3 | -36.4 |
| chloromethyl | 25.5 | -34.9 |
| 2-oxopropyl | 27.0 | -35.8 |
| trifluoromethoxy | 27.8 | -36.2 |
| dihydroxyboryl | 28.1 | -32.9 |